[1,2] hydrogen shift, calculated (gas phase, electronic energies; closed-shell steps only; machine-learned potential)

(reaction energy, barrier; kJ/mol)
C=C(Cl)C1=[C-][NH+]=CC1 | C=C(Cl)C1=CCN[C]1 | -92 ± 2 | 85 ± 2
OC1=CCNN[C]1 | OC1=CCNN=C1 | -143 ± 2 | 177 ± 2
C=C(C)CN=O | C=C(C)/C=[NH+]\[O-] | -39 ± 2 | 192 ± 2
FC1=CC=NSC1 | FC1=C[C]NSC1 | +157 ± 2 | 325 ± 2
CC1OCC/C1=N\O | CC1OCC/C1=[NH+]\[O-] | +56 ± 2 | 242 ± 2
CC1(/C=N\O)C=C(CO)C1 | CC1(/C=[NH+]\[O-])C=C(CO)C1 | +37 ± 3 | 231 ± 3
CCC12CN1CC2=N | CCC12[CH-][NH+]1CC2=N | +203 ± 2 | 272 ± 2
CNCC1(N)CN1 | CNCC1(N)[CH-][NH2+]1 | +190 ± 2 | 316 ± 2
FC1=C(Cl)CO1 | FC1=[O+][CH-]C1Cl | +181 ± 2 | 294 ± 2
C[C+](CO)c1ccc(C(F)(F)F)cc1 | CC(C=[OH+])c1ccc(C(F)(F)F)cc1 | -21 ± 4 | 53 ± 4